Isomers, calculated energies in kcal/mol (gas phase, electronic energies; best shapes found; machine-learned potential)

| isomer | energy |
|---|---|
| CC[C@]1(C(N)=O)S[C@@H]1CBr | 0.0 |
| CCC(S)(/C=C/Br)C(N)=O | 10.5 ± 0.7 |
| CCC(S)(/C=C/Br)C(=N)O | 23.6 ± 0.7 |

| isomer | energy |
|---|---|
| C/C=C(\C)C(C)C=O | 0.0 |
| C=C[C@@H](C)[C@@H](C)C=O | 3.1 ± 0.3 |
| CC(C=O)C1(C)CC1 | 6.4 ± 0.3 |
| C=CC(O)/C(C)=C/C | 11.1 ± 0.3 |
| C=CC(O)/C(C)=C\C | 12.4 ± 0.3 |
| C=C[C@@]1(C)[C@@H](C)[C@H]1O | 19.0 ± 0.3 |

| isomer | energy |
|---|---|
| C=C1C=CCS1 | 0.0 |
| C=C/C=C\C=S | 17.5 ± 0.4 |
| C=C=CC1CS1 | 33.8 ± 0.4 |
| C#C/C=C\CS | 35.5 ± 0.4 |
| C=C=CCC=S | 37.0 ± 0.4 |
| C=[C-]/C=C1\C[SH+]1 | 94.7 ± 0.5 |

| isomer | energy |
|---|---|
| CCC(C)(CN)/N=C/O | 0.0 |
| C=NCC(O)(CC)CN | 10.3 ± 0.6 |
| CC/C(=C/N)CNCO | 12.7 ± 0.6 |
| CC/C(=C\N)CNCO | 12.7 ± 0.6 |
| CCC1(CN)CN1CO | 25.9 ± 0.6 |

| isomer | energy |
|---|---|
| CC=C=C(C)CC#N | 0.0 |
| C=C=N/C(C=C)=C/C | 17.2 ± 0.6 |
| C=CN=C1C(C)=C1C | 32.7 ± 0.6 |
| C=C(C)/N=C1C=C\1C | 36.3 ± 0.6 |
| C#CN=C1[C@H](C)[C@H]1C | 47.7 ± 0.6 |
| C=C=NC1=C(C)C1C | 48.5 ± 0.6 |

| isomer | energy |
|---|---|
| C/N=C1\C=CCOC1(O)Cl | 0.0 |
| CN(O)C1=CC=COC1Cl | 33.1 ± 0.7 |
| C=C/C=C(\C(=O)Cl)N(C)O | 33.3 ± 0.7 |
| CN(O)C1=C(Cl)OCC=C1 | 42.4 ± 0.7 |